Isomers by computed energy, eV (electronic energies, gas phase; best shapes found)

isomer,energy
CC(C)P=C=S,0.00
CCCP=C=S,0.04 ± 0.02
S[C@@H]1C[C@H]2CP21,0.13 ± 0.02
C/C=C\P=C/S,0.20 ± 0.02
CC1CP1C=S,0.21 ± 0.02
C=C(C)/P=C\S,0.23 ± 0.02
C=CCPC=S,0.39 ± 0.02
C=CC/P=C/S,0.41 ± 0.02

---

isomer,energy
C[C@H]1O[Si](C)(C)[C@@H](O)[C@@H]1O,0.00
C[Si](C)(C)[C@@H](O)[C@H](O)C=O,1.21 ± 0.03
C[Si](C)(C)[C@H]1O[C@@H](O)[C@H]1O,1.77 ± 0.03

---

isomer,energy
C/C(F)=N\C=C/CO,0.00
[C-]#[N+]C(C)(F)CCO,0.21 ± 0.02
C[C@@]1(F)N=C[C@@H]1CO,0.32 ± 0.02
C[C@@]1(F)N[C@@H]2OC[C@@H]21,0.66 ± 0.02
C=N[C@@](C)(F)[C@H]1CO1,0.74 ± 0.02

---

isomer,energy
C/C(F)=C\CCOC=O,0.00
C=C(F)CCCOC=O,0.03 ± 0.03
C=C(F)C1CCOCO1,0.69 ± 0.03
C=CC(OCO)C(=C)F,1.26 ± 0.03
[CH]OC(CCO)C(=C)F,3.35 ± 0.03

---

isomer,energy
CN/N=C/CS,0.00
C/N=N/CCS,0.04 ± 0.02
C=NNCCS,0.07 ± 0.02
C/[NH+]=N/CC[S-],1.04 ± 0.02

---

isomer,energy
C#CCC(CO)C(=C)C,0.00
C#CCC1COC1(C)C,0.15 ± 0.02
CC1(C)C=C=CC1CO,1.34 ± 0.09